Computed reactant, transition state and product (gas phase, no zero-point energy; ±0.03 eV)

CCC(=S)CC#N → CC/C(S)=C\C#N ([1,3] hydrogen shift)

14
reactant, positions in Å
C -0.11 -1.66 0.36
C 0.56 -0.76 -0.67
C -0.23 0.48 -0.95
S -0.83 0.85 -2.41
C -0.53 1.38 0.23
C 0.61 1.52 1.14
N 1.53 1.61 1.84
H -1.11 -1.94 0.03
H 0.47 -2.56 0.50
H -0.20 -1.17 1.33
H 1.54 -0.45 -0.29
H 0.71 -1.29 -1.61
H -1.35 0.95 0.80
H -0.85 2.36 -0.11

14
transition state, 2.27 eV above the reactant
C 0.10 -1.75 0.36
C 0.61 -0.75 -0.68
C -0.26 0.45 -0.77
S -0.99 1.03 -2.16
C -0.53 1.36 0.31
C 0.39 1.47 1.40
N 1.17 1.56 2.25
H -0.89 -2.11 0.09
H 0.77 -2.61 0.41
H 0.06 -1.30 1.35
H 1.60 -0.40 -0.38
H 0.71 -1.21 -1.66
H -1.58 1.46 0.58
H -0.94 2.12 -0.91

14
product, -0.08 eV relative to the reactant
C 0.01 -1.84 0.10
C 0.69 -0.61 -0.51
C -0.21 0.58 -0.49
S -1.29 0.65 -1.86
C -0.23 1.49 0.50
C 0.66 1.37 1.61
N 1.38 1.27 2.52
H -0.92 -2.06 -0.41
H 0.66 -2.71 0.02
H -0.20 -1.66 1.16
H 1.60 -0.38 0.04
H 0.99 -0.82 -1.54
H -0.91 2.33 0.51
H -2.01 1.71 -1.47

Changing bonds at start, saddle and product (Å; atoms numbered as listed): C5–H14 1.09, 1.49, 2.67; S4–H14 2.75, 1.66, 1.34


C/N=C(/C)[C@@H](C)[C@H](C)N → C/C=C(\C)NC.CC=N

25
reactant, positions in Å
C -0.19 -2.16 -1.75
N 1.06 -1.57 -1.29
C 1.05 -0.72 -0.34
C 2.39 -0.17 0.09
C -0.17 -0.21 0.40
C -0.03 -0.45 1.90
C -0.41 1.28 0.07
C -1.69 1.80 0.69
N -0.46 1.57 -1.37
H -0.57 -2.89 -1.03
H -0.97 -1.43 -1.94
H 0.01 -2.69 -2.68
H 3.15 -0.55 -0.58
H 2.40 0.92 0.07
H 2.62 -0.47 1.11
H -1.05 -0.75 0.05
H -0.97 -0.28 2.41
H 0.28 -1.47 2.10
H 0.71 0.22 2.34
H 0.43 1.86 0.47
H -2.55 1.25 0.31
H -1.68 1.70 1.78
H -1.82 2.85 0.44
H -1.29 1.15 -1.77
H 0.33 1.17 -1.85

25
transition state, 2.17 eV above the reactant
C -0.76 -1.69 -1.63
N 0.56 -1.09 -1.43
C 0.91 -0.82 -0.15
C 2.34 -0.41 0.03
C -0.02 -0.54 0.83
C 0.34 -0.20 2.25
C -0.44 1.41 -0.20
C -1.91 1.45 0.07
N -0.03 1.35 -1.48
H -0.88 -2.58 -1.01
H -1.58 -1.00 -1.40
H -0.85 -1.97 -2.68
H 2.89 -0.61 -0.88
H 2.42 0.66 0.26
H 2.81 -0.95 0.85
H -1.02 -0.92 0.69
H -0.43 0.43 2.70
H 0.42 -1.10 2.87
H 1.29 0.33 2.32
H 0.19 1.93 0.52
H -2.45 0.83 -0.64
H -2.15 1.13 1.09
H -2.26 2.47 -0.05
H 0.27 0.14 -1.75
H 0.92 1.71 -1.54

25
product, +0.60 eV relative to the reactant
C -1.04 -1.65 -1.47
N 0.21 -1.14 -0.96
C 0.37 -0.99 0.41
C 1.67 -0.31 0.75
C -0.51 -1.44 1.32
C -0.35 -1.43 2.81
C 0.34 2.61 -1.63
C -0.58 2.39 -0.48
N 0.78 1.64 -2.33
H -1.18 -2.69 -1.15
H -1.91 -1.08 -1.13
H -1.01 -1.63 -2.56
H 1.78 0.60 0.15
H 1.75 -0.04 1.79
H 2.51 -0.96 0.49
H -1.42 -1.91 0.95
H -1.17 -0.90 3.29
H -0.36 -2.45 3.21
H 0.58 -0.97 3.13
H 0.62 3.64 -1.84
H -0.86 1.34 -0.41
H -0.10 2.69 0.45
H -1.48 3.00 -0.60
H 0.55 -0.35 -1.49
H 1.40 1.98 -3.07

Bond lengths, start to saddle to product (Å; atoms in order): C5–C7 1.54, 2.25, 5.09; N9–H24 1.01, 1.28, 2.17; N2–H24 3.63, 1.30, 1.01


C/C(C=N)=C\[SiH2]C(C)C → CC(C)[Si@@H]1C[C@]1(C)C=N

24
reactant, positions in Å
C 0.71 -2.23 -1.38
C -0.50 -1.73 -0.64
C -1.38 -2.76 -0.05
N -1.25 -4.02 -0.11
C -0.83 -0.44 -0.48
Si 0.03 1.11 -1.06
C 0.52 2.15 0.42
C 1.59 1.46 1.27
C -0.70 2.52 1.28
H 0.41 -2.87 -2.22
H 1.30 -1.41 -1.78
H 1.34 -2.82 -0.73
H -2.25 -2.37 0.49
H -0.41 -4.27 -0.64
H -1.75 -0.27 0.08
H 1.23 0.78 -1.86
H -0.92 1.87 -1.91
H 0.94 3.08 0.01
H 2.50 1.26 0.70
H 1.86 2.09 2.12
H 1.22 0.51 1.66
H -1.46 3.04 0.70
H -1.15 1.63 1.71
H -0.40 3.17 2.11

24
transition state, 2.75 eV above the reactant
C 0.64 -2.25 -1.39
C -0.58 -1.78 -0.67
C -1.63 -2.69 -0.32
N -1.69 -3.96 -0.50
C -0.77 -0.39 -0.42
Si 0.24 1.07 -0.92
C 0.61 2.29 0.46
C 1.79 1.74 1.27
C -0.59 2.56 1.36
H 0.53 -2.19 -2.48
H 1.50 -1.64 -1.12
H 0.87 -3.29 -1.15
H -2.49 -2.24 0.19
H -0.86 -4.29 -0.99
H -1.58 -0.16 0.27
H 1.41 0.65 -1.71
H -1.22 0.15 -1.44
H 0.91 3.23 -0.01
H 2.67 1.59 0.66
H 2.05 2.43 2.08
H 1.53 0.78 1.73
H -1.44 2.97 0.81
H -0.92 1.64 1.85
H -0.33 3.26 2.15

24
product, +0.47 eV relative to the reactant
C 0.43 -2.05 -1.86
C -0.19 -1.13 -0.84
C -0.48 -1.72 0.48
N -0.11 -2.85 0.94
C -1.30 -0.16 -1.38
Si 0.27 0.69 -0.93
C 0.42 1.79 0.57
C 1.52 1.29 1.52
C -0.90 1.98 1.32
H 0.61 -1.53 -2.80
H 1.39 -2.45 -1.52
H -0.24 -2.90 -2.07
H -1.10 -1.10 1.14
H 0.45 -3.35 0.25
H -2.15 -0.05 -0.73
H 1.20 1.00 -2.02
H -1.58 -0.33 -2.41
H 0.72 2.77 0.18
H 2.48 1.18 1.01
H 1.66 1.99 2.34
H 1.26 0.32 1.93
H -1.68 2.39 0.68
H -1.27 1.04 1.73
H -0.76 2.66 2.17

Changing bonds at start, saddle and product (Å; atoms numbered as listed): Si6–H17 1.48, 1.80, 2.58; C2–Si6 2.92, 2.98, 1.87; C5–H17 2.71, 1.24, 1.08